Loss of hydrogen fluoride: 7 computed examples (gas phase, electronic energies; products apart; closed-shell steps only; ±0.7 kcal/mol)

(barrier, reaction energy; kcal/mol)
- N[C@H](F)C#CC[C@@H]1SC1=O → F.N=CC#CCC1SC1=O: 44, 13
- F[C@]1(NC[SiH3])N[C@H]1OCBr → F.[SiH3]C/N=C1\NC1OCBr: 47, 17
- F[SiH2]C1CC1 → C1[C@H]2[SiH2][C@@H]12.F: 85, 77
- CC1=CCC1(F)CN → CC1=CC/C1=C/N.F: 60, 13
- CCC(C)(F)NC(=N)NC → CC/C(C)=N\C(=N)NC.F: 38, 14
- N[C@]1(S)CC[C@H](F)S1 → F.N=C(S)CCC=S: 38, 24
- CC[C@](Cl)(Br)[C@@](C)(F)NC → CCC(Cl)(Br)/C(C)=N/C.F: 39, 10